Calculated reactions (electronic energies, gas phase)

**C/C=C(\CCl)OC(C)S**
1. CC=S.CCC(=O)CCl; barrier 31.6 ± 0.6 kcal/mol
2. C/C=C(/O)CCl.CC=S; barrier 42.6 ± 0.6 kcal/mol
3. C.C/C=C(\CCl)OC=S; barrier 89.1 ± 2.1 kcal/mol  (loss of methane)

---

**CN1C(=C=O)C1N**
1. C[N-]C(=C=O)C=[NH2+]; barrier 21.7 ± 0.6 kcal/mol  (ring opening)
2. CN=C=CN.[C-]#[O+]; barrier 21.7 ± 0.5 kcal/mol  (loss of carbon monoxide)
3. CN(C#C[O-])C=[NH2+]; barrier 24.5 ± 0.5 kcal/mol  (ring opening)
4. CN(C#CO)C=N; barrier 50.4 ± 0.5 kcal/mol
5. C=NC(N)C=C=O; barrier 56.0 ± 2.1 kcal/mol
6. C[NH+](C#C[O-])C=N; barrier 57.0 ± 0.5 kcal/mol
7. CN(C=N)C=C=O; barrier 62.5 ± 0.5 kcal/mol